Calculated reactions, lowest barriers found (gas phase, electronic energies; relative to separate molecules; products apart, ions in contact; closed-shell steps only; machine-learned potential)

product, barrier, reaction energy (kcal/mol)

Start: N#CCC(F)F.c1ccoc1
FC(F)CC1=N[C@@H]2C=C[C@H]1O2	35.4 ± 0.8	+13.0 ± 0.8  ([4+2] cycloaddition)
FC(F)C=C=NC1C=COC1	49.5 ± 0.8	+23.7 ± 0.8  (addition)
FC(F)C=C=NC1CC=CO1	51.9 ± 0.8	+19.0 ± 0.8  (addition)
N#C[C@@H](C(F)F)[C@@H]1C=CCO1	54.6 ± 0.8	-4.6 ± 0.8  (addition)
Start: C=C/C(C)=C(/C)C(C)(S)S
C=C/C(C)=C(/C)C(C)=S.S	44.2 ± 0.7	+6.6 ± 0.7  (loss of hydrogen sulfide)
C/C=C(\C)[C@@]1(C)S[C@@]1(C)S	45.9 ± 0.7	-12.8 ± 0.7
C/C(S)=C(C)/C(C)=C/CS	49.2 ± 2.1	-9.1 ± 0.7  ([1,5] shift of a group)
CC1=CCCC(S)(S)C1C	83.3 ± 2.1	-27.3 ± 0.7
Start: N=C(Cl)C(=O)CO
O=C(Cl)CO.[C-]#[NH+]	43.1 ± 0.5	+21.5 ± 0.5
Cl.N=C1OCC1=O	44.6 ± 0.5	+21.0 ± 0.5  (loss of hydrogen chloride)
OCC1(O)N=C1Cl	54.0 ± 0.5	+32.3 ± 0.5
C=O.N=CCl.[C-]#[O+]	69.1 ± 0.6	+25.0 ± 0.5
NC1(Cl)OCC1=O	69.6 ± 0.5	+11.7 ± 0.5
N/C(Cl)=C(/O)C=O	72.1 ± 0.5	-0.6 ± 0.5
O=C(/C=N\Cl)CO	101.0 ± 0.5	+29.8 ± 0.5
Start: C=CC(=C)C.CC#CCC#N
CC1=CCC(CC#N)=C(C)C1	25.6 ± 0.8	-59.7 ± 0.8  ([4+2] cycloaddition)
C=C(C)C(C)N=C=CC#CC	38.4 ± 0.8	+3.9 ± 0.8  (addition)
C=C(C)CCN=C=CC#CC	44.1 ± 0.8	+5.2 ± 0.8  (addition)
Start: C/N=C(/C)BN
C=C(BN)NC	61.3 ± 0.4	+0.9 ± 0.4  ([1,3] hydrogen shift)
CC1=NCB1N.[H][H]	67.9 ± 0.5	+31.1 ± 0.4  (loss of hydrogen)
C=NC(=C)BN.[H][H]	86.3 ± 0.4	+31.0 ± 0.4  (loss of hydrogen)
Start: CC(=O)OCC#N.CN
CNC(C)=O.N#CCO	26.8 ± 0.6	-3.6 ± 0.6
CNC(C)(O)OCC#N	35.2 ± 0.6	-0.3 ± 0.6  (addition)
CNC(=N)COC(C)=O	46.3 ± 0.6	-18.7 ± 0.6  (addition)
Start: COC(C)(Br)NS
Br.C=C(NS)OC	19.9 ± 0.5	+21.3 ± 0.5  (loss of hydrogen bromide)
Br.CO/C(C)=N/S	57.0 ± 0.5	+6.9 ± 0.5  (loss of hydrogen bromide)
C=C(Br)NS.CO	74.4 ± 0.5	+25.8 ± 0.5  (loss of methanol)
C=C(Br)OC.NS	79.7 ± 0.5	+28.2 ± 0.5
Start: CCC#N.CS
CCC(=N)SC	50.2 ± 0.4	-9.2 ± 0.4  (addition)
CCC(=N)CS	77.0 ± 2.1	-6.3 ± 0.4  (addition)
CC=C=N.CS	77.7 ± 0.4	+27.4 ± 0.4  (hydrogen shift, carried by another molecule)
CC/C(S)=N/C	86.1 ± 0.6	-4.3 ± 0.4
Start: NOC(N)C1=NON1.O=C=C=CO
NOC(N)C1=NON1.O=C=CC=O	19.1 ± 0.9	-17.6 ± 0.9  (hydrogen shift, carried by another molecule)
Start: C=C(C)NC(C)(C)CN
CC1(C)CNC(C)(C)N1	54.2 ± 0.6	-14.3 ± 0.6
CC(C)=NC(C)(C)CN	61.6 ± 0.7	-2.9 ± 0.6  ([1,3] hydrogen shift)
C=C(C)N=C(C)C.[CH2-][NH3+]	73.0 ± 0.6	+81.6 ± 0.6
C=C(C)CN.C=C(C)N	73.5 ± 0.6	+17.4 ± 0.6
C.C=C(C)/N=C(\C)CN	98.6 ± 0.6	+12.5 ± 0.6  (loss of methane)
Start: C/C(Cl)=C1\CCNC1C
C=C(Cl)/C(=C/C)CCN	77.5 ± 0.6	+12.7 ± 0.6
C/C=N/CC/C=C(/C)Cl	77.9 ± 0.7	+9.8 ± 0.6
C=C(Cl)/C(=C\C)CCN	80.7 ± 0.7	+14.6 ± 0.6
C[C@@H](Cl)[C@@]12CCN1[C@@H]2C	97.3 ± 0.6	+29.3 ± 0.6
C[C@@H]1N2CC[C@@]12[C@@H](C)Cl	98.3 ± 0.7	+27.9 ± 0.6
Start: N#CCCCl.NN
C=CC#N.N[NH3+].[Cl-]	31.2 ± 0.5	-1.9 ± 0.5  (loss of chloride)
N=C(CCCl)NN	49.0 ± 0.5	-16.4 ± 0.5  (addition)
NN/N=C/CCCl	58.4 ± 2.1	+11.0 ± 0.5  (addition)
CCCl.N#CNN	90.1 ± 0.5	+5.4 ± 0.5